Easiest reactions found, calculated (electronic energies, gas phase; products apart; closed-shell steps only; from a machine-learned potential)

CO/C(C)=C/SC

| product | barrier (kJ/mol) | reaction energy (kJ/mol) | kind |
|---|---|---|---|
| C.C=C(C=S)OC | 285 ± 9 | 79 ± 2 | loss of methane |
| C=C=CSC.CO | 349 ± 2 | 144 ± 2 | loss of methanol |